Isomers by computed energy, kcal/mol (gas phase, no zero-point energy; best shapes found; from a machine-learned potential)

| isomer | energy |
|---|---|
| CC(=S)c1ccc(F)cc1 | 0 |
| C=C(S)c1ccc(F)cc1 | 5 ± 1 |
| CC1=C2C=CC(F)=CC2S1 | 36 ± 1 |

| isomer | energy |
|---|---|
| CC(=S)c1cccs1 | 0 |
| C=C1S[C@@H]2C=CS[C@H]12 | 26 ± 1 |
| S=C1CC12C=CCS2 | 47 ± 1 |
| CC(=S)C=C=CC=S | 49 ± 1 |
| C=C([S-])C1=[S+]C=CC1 | 51 ± 2 |
| C=C=CC(=S)C(C)=S | 51 ± 1 |

| isomer | energy |
|---|---|
| C=N/C(=N\P)C(=C)N | 0 |
| C=N/C(N=P)=C(\C)N | 0 |
| C=C(N)/C(N=P)=N/C | 4 ± 1 |

| isomer | energy |
|---|---|
| C=C(Cl)C1=C(C(=O)F)C(C)O1 | 0 |
| C=C=C1O[C@@H](C)[C@]1(Cl)C(=O)F | 21 ± 1 |
| C=C=C(OC=C)/C(Cl)=C(/O)F | 43 ± 1 |